Easiest reactions found, calculated (electronic energies, gas phase; products apart; closed-shell steps only; from a machine-learned potential)

reactant: CSSCC(C)C
product: C=C(C)C.CSS
barrier: 252 ± 2 kJ/mol
reaction energy: 97 ± 2 kJ/mol

reactant: CSSCC(C)C
product: C=S.CC(C)CS
barrier: 298 ± 2 kJ/mol
reaction energy: 138 ± 2 kJ/mol

reactant: CSSCC(C)C
product: CC(C)C=S.CS
barrier: 300 ± 2 kJ/mol
reaction energy: 118 ± 2 kJ/mol

reactant: CSSCC(C)C
product: CCC(C)SSC
barrier: 376 ± 2 kJ/mol
reaction energy: -2 ± 2 kJ/mol

reactant: CSSCC(C)C
product: CC(C)CSCS
barrier: 379 ± 9 kJ/mol
reaction energy: 33 ± 2 kJ/mol

reactant: CSSCC(C)C
product: CSCSC(C)C
barrier: 399 ± 2 kJ/mol
reaction energy: 28 ± 2 kJ/mol


reactant: C=CCSSCNC(C)=O
product: C=CCSSC/N=C(\C)O
barrier: 206 ± 3 kJ/mol
reaction energy: 50 ± 3 kJ/mol

reactant: C=CCSSCNC(C)=O
product: C=CCS(=S)CNC(C)=O
barrier: 217 ± 9 kJ/mol
reaction energy: 44 ± 3 kJ/mol

reactant: C=CCSSCNC(C)=O
product: C=CCSS.C=NC(C)=O
barrier: 257 ± 3 kJ/mol
reaction energy: 142 ± 3 kJ/mol

reactant: C=CCSSCNC(C)=O
product: C=CCSSCNC(=C)O
barrier: 281 ± 3 kJ/mol
reaction energy: 102 ± 3 kJ/mol

reactant: C=CCSSCNC(C)=O
product: C=CCSSCOC(C)=N
barrier: 298 ± 3 kJ/mol
reaction energy: 68 ± 3 kJ/mol

reactant: C=CCSSCNC(C)=O
product: CC(=O)N1CCCSSC1
barrier: 299 ± 3 kJ/mol
reaction energy: -62 ± 3 kJ/mol

reactant: C=CCSSCNC(C)=O
product: C=CCSCSNC(C)=O
barrier: 319 ± 3 kJ/mol
reaction energy: 56 ± 3 kJ/mol

reactant: C=CCSSCNC(C)=O
product: C.C=CCSSCN=C=O
barrier: 360 ± 3 kJ/mol
reaction energy: 68 ± 3 kJ/mol